Computed barriers and reaction energies (gas phase, no zero-point energy; relative to the pair in contact; products in contact; ±0.6 kcal/mol)

reactant: C=CCOC(=O)O[CH3:1].[OH-:2]
product: C=CCOC(=O)O[CH2-:1].[OH2:2]
bonds: broken C1–H3; formed H3–O2
barrier: 6.0 kcal/mol
reaction energy: 4.3 kcal/mol

* * *

reactant: COC(=O)OC[CH:1]=O.[OH-:2]
product: COC(=O)OC[C-:1]=O.[OH2:2]
bonds: broken C1–H3; formed H3–O2
barrier: 5.2 kcal/mol
reaction energy: 1.6 kcal/mol

* * *

reactant: COC(=O)OCc1occ[cH:1]1.[OH-:2]
product: COC(=O)OCc1occ[c-:1]1.[OH2:2]
bonds: broken C1–H3; formed H3–O2
barrier: 5.6 kcal/mol
reaction energy: 1.8 kcal/mol

reactant: COC(=O)O[CH2:1]c1ccco1.[OH-:2]
product: COC(=O)O[CH-:1]c1ccco1.[OH2:2]
bonds: broken C1–H3; formed H3–O2
barrier: 6.2 kcal/mol
reaction energy: -1.4 kcal/mol

reactant: O=C(OCc1ccco1)O[CH3:1].[OH-:2]
product: O=C(OCc1ccco1)O[CH2-:1].[OH2:2]
bonds: broken C1–H3; formed H3–O2
barrier: 13.9 kcal/mol
reaction energy: 13.1 kcal/mol

* * *

reactant: COC(=O)O[CH2:1]P(C)C.[OH-:2]
product: COC(=O)O[CH-:1]P(C)C.[OH2:2]
bonds: broken C1–H3; formed H3–O2
barrier: 4.8 kcal/mol
reaction energy: 1.5 kcal/mol

reactant: CP(C)COC(=O)[O:1][CH3:2].[OH-:3]
product: CP(C)COC(=O)[O-:1].[CH3:2][OH:3]
bonds: broken O1–C2; formed C2–O3
barrier: 11.5 kcal/mol
reaction energy: -45.0 kcal/mol

reactant: CP(C)COC(=O)O[CH3:1].[OH-:2]
product: CP(C)COC(=O)O[CH2-:1].[OH2:2]
bonds: broken C1–H3; formed H3–O2
barrier: 12.2 kcal/mol
reaction energy: 11.5 kcal/mol

* * *

reactant: COC(=O)[O:2][CH2:1][NH2:3].C[S-:4]
product: COC([O-])=[O:2].C[SH:4].[CH2:1]=[NH:3]
bonds: broken C1–O2, N3–H5; formed H5–S4
barrier: 10.4 kcal/mol
reaction energy: -1.0 kcal/mol

reactant: C[S-:3].NCOC(=O)[O:1][CH3:2]
product: C[S:3][CH3:2].NCOC(=O)[O-:1]
bonds: broken O1–C2; formed C2–S3
barrier: 17.6 kcal/mol
reaction energy: -21.9 kcal/mol

* * *

reactant: C#[C:1]COC(=O)OC.C[S-:2]
product: [CH-]=[C:1](COC(=O)OC)[S:2]C
bonds: formed C1–S2
barrier: 11.4 kcal/mol
reaction energy: 2.6 kcal/mol

reactant: C#CCOC(=O)[O:1][CH3:2].C[S-:3]
product: C#CCOC(=O)[O-:1].C[S:3][CH3:2]
bonds: broken O1–C2; formed C2–S3
barrier: 46.1 kcal/mol
reaction energy: -26.7 kcal/mol